Ring closure (ring of 4): 12 computed examples (gas phase, no zero-point energy; closed-shell steps only; from a machine-learned potential)

barrier in kcal/mol
CC1N/C1=N/C(F)=S → C[C@H]1N[C@@]12N=C(F)S2: 16.4 ± 0.6
BOOC(=C)C=C=O → BOOC1=CC(=O)C1: 24.1 ± 0.6
CC(=S)/C(Br)=C/P → CC1=C(Br)C(P)S1: 26.3 ± 0.5
C=C1COCCC1=S → C1CC2=C(CO1)CS2: 31.7 ± 0.6
C=C=C(C(=C)F)C(C)Br → C=C1CC(F)=C1C(C)Br: 35.6 ± 0.6
C/C=C(C)\C(Br)=C\N → CC1=C(Br)[C@H](N)[C@@H]1C: 37.1 ± 0.6
C=CC(C)=C=CC → C/C=C1/CC=C1C: 38.0 ± 0.3
C=C=N/C=C(\C)Br → C=C1N=CC1(C)Br: 40.1 ± 0.5
C=CC1=CCOC(C)B1 → C[C@H]1BC2=CC[C@@H]2CO1: 45.1 ± 0.6
C=C(C)/C(=C\Cl)CC=O → CC1=C(CC=O)C(Cl)C1: 48.1 ± 0.6
CC/C(C=O)=C/Cl → CCC1=COC1Cl: 60.7 ± 0.5
C=C1OC(Cl)=CC=C1C → CC1=C2CC1C=C(Cl)O2: 94.1 ± 0.7